[R]C1CC1: calculated barriers against R (gas phase, no zero-point energy; closed-shell steps only; lowest routes found)

R = cyclobutyl: C1CC(C2CC2)C1 → C=CCC1CCC1

| R | barrier (kJ/mol) | reaction energy (kJ/mol) |
|---|---|---|
| vinyl | 262 ± 8 | -18 ± 1 |
| isopropenyl | 263 ± 8 | -22 ± 1 |
| 4-methoxyphenyl | 264 ± 9 | -21 ± 2 |
| 4-fluorophenyl | 266 ± 9 | -21 ± 3 |
| allyl | 269 ± 9 | -23 ± 1 |
| dimethylamino | 282 ± 2 | -18 ± 2 |
| fluoromethyl | 288 ± 2 | -22 ± 1 |
| cyclobutyl | 295 ± 8 | -23 ± 1 |
| aminomethyl | 295 ± 9 | -25 ± 1 |
| phenoxy | 296 ± 2 | -22 ± 2 |
| tert-butyl | 299 ± 9 | -26 ± 1 |
| isopropyl | 301 ± 8 | -23 ± 1 |
| trifluoromethyl | 303 ± 2 | -22 ± 2 |